Easiest reactions found, calculated (gas phase, electronic energies; products apart)

CO[C@@H]1N=C[C@H](C)SN1N
→ C=O.CC1CN=CN(N)S1: activation energy 44.8 ± 0.7 kcal/mol, reaction energy 9.3 ± 0.7 kcal/mol  (loss of formaldehyde)
→ CO[C@@H](N=[NH2+])/N=C\[C@H](C)[S-]: activation energy 48.4 ± 2.1 kcal/mol, reaction energy 26.2 ± 0.7 kcal/mol  (ring opening)
→ COC(/N=C\C(C)=S)NN: activation energy 50.9 ± 0.7 kcal/mol, reaction energy 4.6 ± 0.7 kcal/mol
→ COC(/N=C\C(C)S)=N\N: activation energy 76.1 ± 0.8 kcal/mol, reaction energy -8.8 ± 0.7 kcal/mol
→ C=CSN(N)C(N=C)OC: activation energy 85.2 ± 2.1 kcal/mol, reaction energy 22.7 ± 0.7 kcal/mol